Ring opening: 6 computed examples (electronic energies, gas phase; machine-learned potential)

(reaction energy, barrier; kJ/mol)
C=Cc1c[nH]n(O)oo1>>C=C/C([O-])=C/N[N+](=O)O  -187 ± 3  52 ± 3
OC1=NC=NC(F)S1>>OC(=S)/N=C\N=C\F  68 ± 2  92 ± 2
COC1=C(S[SiH3])OC(N)S1>>CO/C([S-])=C(/OC=[NH2+])S[SiH3]  72 ± 3  99 ± 3
C=C(O)[C@@H]1N[C@@H](F)S1>>C=C(O)/C=[NH+]/C(F)[S-]  78 ± 2  126 ± 2
CC(=O)OC1=CC1C>>C/C=C\[C]OC(C)=O  54 ± 1  136 ± 1
CCC1(C(=O)S)CN1>>C=[NH+]/C(CC)=C(/[O-])S  40 ± 2  181 ± 3